[3+2] cycloaddition, calculated barrier (electronic energies, gas phase; relative to separate molecules; closed-shell steps only; machine-learned potential, ±0.7 kcal/mol)

barrier in kcal/mol
CN=[N+]=[N-].Nc1ccccc1>>CN1N=N[C@@H]2C(N)=CC=C[C@@H]21  32.1
CS(=O)CN=[N+]=[N-].c1ccoc1>>CS(=O)CN1N=NC2C=COC21  24.6
CN(C)CN=[N+]=[N-].O=CO>>CN(C)CN1N=NC(O)O1  45.1
SCc1cccs1.[N-]=[N+]=N>>SCC1=C[C@@H]2N=NN[C@@H]2S1  29.0
CN=[N+]=[N-].O=COO>>CN1N=NC(OO)O1  41.1
C=P.CCN=[N+]=[N-]>>CCN1CPN=N1  8.0
C#CCCN=[N+]=[N-].C=CC(=C)OC>>C#CCCN1CC(C(=C)OC)N=N1  20.5
C=P.N#CCN=[N+]=[N-]>>N#CCN1CPN=N1  7.5
CN=[N+]=[N-].O=CO>>CN1N=NOC1O  27.9
C=C(C)CN=[N+]=[N-].C=CC=C>>C=CC1CN(CC(=C)C)N=N1  20.8